Easiest reactions found, calculated (gas phase, no zero-point energy; products apart, ions in contact; closed-shell steps only; from a machine-learned potential)

reaction, barrier, reaction energy (eV)
C=C1OCC=CN1C -> C=C/C=N/C.C=C=O | 1.73 ± 0.02 | 0.86 ± 0.02
C=C1OCC=CN1C -> C=CO/C=C\C=N\C | 3.27 ± 0.02 | 0.58 ± 0.02
C=C1OCC=CN1C -> CN1C=C[C@@H]2O[C@@]21C | 3.63 ± 0.09 | 0.18 ± 0.02
ClN1[C@@H]2C[C@@]21Cl -> ClC1(Cl)CC=N1 | 0.68 ± 0.02 | -2.26 ± 0.02
ClN1[C@@H]2C[C@@]21Cl -> C=C(Cl)/C=N/Cl | 1.21 ± 0.02 | -1.88 ± 0.02
CC/N=C(C)/C(C)=C/Br -> C=C.CC(=N)/C(C)=C/Br | 2.98 ± 0.03 | 0.90 ± 0.03
CC/N=C(C)/C(C)=C/Br -> C=NC(C)(C)/C(C)=C/Br | 3.42 ± 0.09 | 0.28 ± 0.03
C[SiH2]OC(O)=C=C=S -> C[SiH2]OC(=O)C=C=S | 1.42 ± 0.02 | -1.06 ± 0.02
C[SiH2]OC(O)=C=C=S -> C[SiH2]SC#CC(=O)O | 1.62 ± 0.03 | 0.03 ± 0.02
C[SiH2]OC(O)=C=C=S -> C[SiH2]O.O=C=C=C=S | 1.92 ± 0.02 | -0.10 ± 0.02
C[SiH2]OC(O)=C=C=S -> C[SiH]1SC=C1C(=O)O | 2.34 ± 0.03 | -1.36 ± 0.02
CP(C)C/[O+]=C(/O)C[Si](C)(C)C -> CP(C)CO.C[Si](C)(C)CC#[O+] | 1.99 ± 0.04 | 0.73 ± 0.04
C=NCC(C)(O)CCC -> C=NC.CCCC(C)=O | 2.23 ± 0.03 | 0.55 ± 0.03
C=NCC(C)(O)CCC -> CCCC1(C)CNCO1 | 2.33 ± 0.03 | -0.29 ± 0.03
C=NCC(C)(O)CCC -> C=NCC(=C)CCC.O | 3.19 ± 0.03 | 0.78 ± 0.03
C=NCC(C)(O)CCC -> C=NCC(C)=O.CCC | 3.87 ± 0.03 | 0.57 ± 0.03
C=NCC(C)(O)CCC -> C.C=NCC(=O)CCC | 3.99 ± 0.03 | 0.47 ± 0.03